Addition, calculated (gas phase, electronic energies; relative to separate molecules; closed-shell steps only; from a machine-learned potential)

(barrier, reaction energy; kcal/mol)
CC(=O)OC(=O)CC1CCC1.NO → CC(=O)OC(O)(CC1CCC1)NO: 27.3 ± 0.9, -10.5 ± 0.9
FC1=CCN=N1.O/N=C1\NN(O)O1 → [O-]/[N+](=C1\NN(O)O1)C1(F)CCN=N1: 29.4 ± 0.9, -4.5 ± 0.9
C=CC(N)(Cl)Cl.CCC/C=C/P → CCCC(C=P)CCC(N)(Cl)Cl: 29.6 ± 0.8, -26.9 ± 0.8
CC(=O)OC(=O)CCN.Nc1ccccc1 → C[C@](O)(OC(=O)CCN)[C@H]1C=CC=CC1=N: 31.9 ± 1.1, 17.1 ± 1.1
C=P.FCc1ccc(F)cc1 → F/C=C1\C=CC(F)=CC1CP: 32.6 ± 0.8, 4.1 ± 0.8
C#CCCF.C=COC → COCCC=C=CCF: 33.1 ± 0.6, -21.2 ± 0.6
C=CCCC(=O)OC(C)=O.CS → C=CCCC(=O)OC(C)(O)SC: 43.6 ± 0.8, -8.0 ± 0.8
CC(=O)OC(C)=O.c1c[nH]cn1 → CC(=O)O[C@](C)(O)[C@H]1C=NC=N1: 45.1 ± 0.8, 4.7 ± 0.8
C=CC(=C)C.CC(=O)OC(C)=O → C=C(C)C(C)CC(=O)OC(C)=O: 55.8 ± 2.1, -20.1 ± 0.5
C=CO.OCCCF → OCCOCCCF: 62.5 ± 0.6, -12.4 ± 0.6
C=P.CC(=O)OC(=O)CC1CC1 → CPC(C(=O)OC(C)=O)C1CC1: 66.2 ± 0.8, -29.7 ± 0.8
C#N.CC#CCF → C/C=C(/C#N)CF: 76.0 ± 0.5, -40.6 ± 0.5
C=COC.OCCCF → CO[C@H](C)[C@@H](CO)CF: 88.6 ± 0.6, -21.4 ± 0.6
C=COC.CSCF → C[OH+][CH-]CC(F)SC: 93.9 ± 0.6, 54.3 ± 0.6
CC(=O)OC(=O)CF.CN(C)C → CC(=O)OC(O)(CF)CN(C)C: 96.2 ± 0.9, -14.0 ± 0.8